Isomers, calculated energies in kcal/mol (gas phase, electronic energies; best shapes found)

CCC1(O)NOSC1=O  0
CCC(=O)C(=O)SON  6 ± 1
C/C=C(\O)C(=O)SON  9 ± 1

---

FC1(F)CCC(=S)O1  0
CC1C(=S)OC1(F)F  16 ± 1
O=C(S)CC=C(F)F  19 ± 1
OC(F)(F)C1CC1=S  36 ± 1
FC1(F)O[C@@]2(S)C[C@@H]12  43 ± 1

---

CN(O)CC(=C=C=C=S)CCl  0
CN1CC(C#CC=S)(CCl)O1  8 ± 1
C[N+](=O)CC(=C=C=C[S-])CCl  17 ± 2
C=[N+](C)OC(=C=C=C[S-])CCl  34 ± 1

---

C#C/C(CC)=C(\F)CCl  0
C#CC(F)(CC)C(=C)Cl  4 ± 1
C#C[C@@]1(CC)C[C@]1(F)Cl  11 ± 1
C#C[C@]1(F)C[C@]1(Cl)CC  13 ± 1

---

CC1(N=O)CCCS1  0
C=CCO/N=C(/C)S  9 ± 1
C=CCO/N=C(\C)S  13 ± 1
C=CCC(C)(S)N=O  20 ± 1
C=CCC1(C)SN1O  23 ± 1
C=CCC(C)([S-])[NH+]=O  32 ± 1

---

CCN(C)/N=C/C(C)O  0
CCN(C)N/C=C(\C)O  10 ± 1
CCN(C)N[C@@H]1O[C@@H]1C  20 ± 1
CC[NH+](C)/N=[C-]/C(C)O  46 ± 1

---

CCOC(O)(CN)CC=S  0
CCOSCCC(=O)CN  7 ± 1
CCOSC(C)C(=O)CN  8 ± 1
CCOS[C@@H]1C[C@]1(O)CN  22 ± 1

---

C/C=C1\CN=[NH+]\C1=C(\C)[O-]  0
C=CC1=C(C(C)=O)NNC1  1 ± 1
C/C=C1\CN=[NH+]\C1=C(/C)[O-]  3 ± 1
C=NNC(=C=CC)C(C)=O  23 ± 1
C=[NH+][N-]C(=C=CC)C(C)=O  39 ± 1
C=[NH+]N/C(C#CC)=C(/C)[O-]  61 ± 1
C=[NH+]N/C(C#CC)=C(\C)[O-]  71 ± 1

---

CC(=S)C(C)CCN  0
C[C@H](S)[C@H](C)CC=N  0
C[C@@H]1C[C@H](N)[C@@]1(C)S  4 ± 1

---

CC(C)=C1SC(Cl)=C1C=O  0
C=C(C)C1=C(C(=S)Cl)CO1  15 ± 1
CC(C)=C1OC=C1C(=S)Cl  19 ± 1